[R]CS(=O)(=O)Cl with silane (addition): calculated barriers for 11 substituents R (electronic energies, gas phase; relative to separate molecules; lowest routes found; from a machine-learned potential)

R = silyl: O=S(=O)(Cl)C[SiH3].[SiH4] → O=[SH](Cl)(C[SiH3])O[SiH3]

R,barrier / kJ/mol,reaction energy / kJ/mol
chloro,195 ± 2,+14 ± 2
phenoxy,202 ± 4,+20 ± 4
isopropyl,181 ± 3,+70 ± 3
silyl,180 ± 2,+65 ± 2
methoxymethyl,188 ± 3,+73 ± 3
4-methoxyphenyl,181 ± 4,+60 ± 4
acetyl,204 ± 3,+1 ± 3
fluoro,177 ± 2,+73 ± 2
trimethylsilyl,183 ± 3,+68 ± 3
methoxy,184 ± 2,+42 ± 2
2-hydroxyethyl,186 ± 3,+74 ± 3